Calculated barriers (gas phase, electronic energies; machine-learned potential, ±0.6 kcal/mol)

CCC(N)(NC)C(C)=N
→ CCC(=N)C(C)=N.CN: barrier 53.3 kcal/mol  (loss of methylamine)
→ CC[C@]1(N)N(C)[C@@]1(C)N: barrier 56.1 kcal/mol
→ CC=N.CCC(=N)NC: barrier 72.0 kcal/mol
→ C.CCC(N)(C#N)NC: barrier 100.8 kcal/mol  (loss of methane)